CC(=O)NCCl with 5 partners: lowest calculated barriers found (electronic energies, gas phase; reactants and products apart; closed-shell steps only; ±0.6 kcal/mol)

| partner | products | barrier (kcal/mol) | reaction energy (kcal/mol) |
|---|---|---|---|
| hydrogen chloride | CC(O)(Cl)NCCl | 15.5 | 5.4 |
| hydroxylamine | CC(=O)NO.NCCl | 42.0 | -1.0 |
| methanol | COC(C)(O)NCCl | 39.5 | 3.9 |
| methanethiol | CSC(C)(O)NCCl | 35.0 | 2.7 |
| hydroxyborane | CC(NCCl)OBO | 13.0 | -35.6 |